Calculated reactions, lowest barriers found (gas phase, no zero-point energy; reactants and products apart; closed-shell steps only; machine-learned potential)

# C1=NC=NCC1.CN1OC1(C)N
1. C[C@@]1(N)ON1C[C@@H]1CCNC=N1; reaction energy -115 ± 4 kJ/mol   barrier 244 ± 4 kJ/mol  (addition)

# NNCNCF.O[C@@]12CS[C@@H]1S2
1. C=NCNN.O[C@@]1(S)CS[C@@H]1F; reaction energy 4 ± 4 kJ/mol   barrier 145 ± 4 kJ/mol

# C/C=C/C(C)N(F)CN
1. C/C=C/C(C)=N\CN.F; reaction energy -154 ± 3 kJ/mol   barrier 181 ± 3 kJ/mol  (loss of hydrogen fluoride)
2. C/C=C/N(CN)C(C)F; reaction energy -172 ± 3 kJ/mol   barrier 190 ± 3 kJ/mol
3. C/C=C/C(C)/N=C\N.F; reaction energy -174 ± 3 kJ/mol   barrier 203 ± 3 kJ/mol  (loss of hydrogen fluoride)
4. C/C=C/C(C)/N=C/N.F; reaction energy -178 ± 3 kJ/mol   barrier 203 ± 3 kJ/mol  (loss of hydrogen fluoride)
5. C/C=C/CC.N/C=N\F; reaction energy 11 ± 3 kJ/mol   barrier 234 ± 3 kJ/mol
6. C/C=C/C(C)NF.C=N; reaction energy 98 ± 3 kJ/mol   barrier 253 ± 3 kJ/mol
7. C/C=C/F.C/C=N\CN; reaction energy -74 ± 3 kJ/mol   barrier 265 ± 9 kJ/mol
8. C[C@@H]1C[C@@H](C)N(F)CN1; reaction energy -67 ± 3 kJ/mol   barrier 275 ± 3 kJ/mol

# C1=NSCC12OCO2
1. C=O.O=C1C=NSC1; reaction energy -20 ± 2 kJ/mol   barrier 152 ± 2 kJ/mol  (retro-[2+2] cycloaddition)
2. [C]1NSCC12OCO2; reaction energy 153 ± 2 kJ/mol   barrier 320 ± 2 kJ/mol  ([1,2] hydrogen shift)

# C/C=C(/N)OC.C=NOC1CC1
1. COC(=N)C(C)N(C)OC1CC1; reaction energy -96 ± 4 kJ/mol   barrier 155 ± 4 kJ/mol  (addition)
2. C=CC(N)(CNOC1CC1)OC; reaction energy -39 ± 4 kJ/mol   barrier 186 ± 4 kJ/mol  (addition)

# N[C@@H]1OOO[C@@H](OCO)O1
1. C=O.N[C@@H]1OOO[C@@H](O)O1; reaction energy 69 ± 3 kJ/mol   barrier 240 ± 3 kJ/mol  (loss of formaldehyde)

# C#CC(=S)/N=C\C(Cl)C=O
1. Cl[C@@H]1C=NC2=C=C[C@H]1OS2; reaction energy 107 ± 3 kJ/mol   barrier 183 ± 3 kJ/mol
2. C=C1C(=S)N1/C=C(/Cl)C=O; reaction energy 32 ± 3 kJ/mol   barrier 188 ± 3 kJ/mol
3. Cl[C@@H]1C=NC2=C=C[C@@H]1OS2; reaction energy 111 ± 3 kJ/mol   barrier 191 ± 3 kJ/mol
4. O=C1C=C=C(S)N=CC1Cl; reaction energy -43 ± 3 kJ/mol   barrier 246 ± 3 kJ/mol

# CC1(C)CSCON1
1. C=[S+]CC(C)(C)N[O-]; reaction energy 207 ± 9 kJ/mol   barrier 223 ± 9 kJ/mol  (ring opening)
2. CC(C)(N)CSC=O; reaction energy -157 ± 2 kJ/mol   barrier 253 ± 9 kJ/mol
3. C=O.CC1(C)CSN1; reaction energy 41 ± 2 kJ/mol   barrier 263 ± 9 kJ/mol  (loss of formaldehyde)
4. [CH2-][SH+]CON=C(C)C; reaction energy 264 ± 2 kJ/mol   barrier 344 ± 2 kJ/mol
5. [CH]SCC(C)(C)NO; reaction energy 246 ± 2 kJ/mol   barrier 354 ± 2 kJ/mol

# C/C(N)=C(\N)F.O=C1C2OP12
1. C/C([NH2+]C(=O)C1O[P-]1)=C(\N)F; reaction energy -10 ± 3 kJ/mol   barrier 10 ± 3 kJ/mol
2. CC(=N)[C@@](N)(F)[C@@]1(O)[C@H]2OP21; reaction energy -100 ± 3 kJ/mol   barrier 83 ± 3 kJ/mol  (addition)

# CC#CN(C)CS
1. C=S.CC=C=NC; reaction energy 51 ± 2 kJ/mol   barrier 117 ± 2 kJ/mol
2. CC#C[NH+](C)C[S-]; reaction energy 124 ± 2 kJ/mol   barrier 152 ± 2 kJ/mol  ([1,3] hydrogen shift)

# C/C=N\CC(C)C=N
1. C=NC(C)N/C=C/C; reaction energy 24 ± 2 kJ/mol   barrier 151 ± 2 kJ/mol  ([3,3] sigmatropic shift)
2. C=NC(C)N/C=C\C; reaction energy 22 ± 2 kJ/mol   barrier 158 ± 2 kJ/mol  ([3,3] sigmatropic shift)
3. C=CC=N.C=NCC; reaction energy 103 ± 2 kJ/mol   barrier 241 ± 2 kJ/mol
4. C=CN1CC(C)CN1; reaction energy 62 ± 2 kJ/mol   barrier 286 ± 3 kJ/mol
5. C=NCC.CC=C=N; reaction energy 133 ± 2 kJ/mol   barrier 305 ± 2 kJ/mol

# C/C=C\C(=N)S.C=CCP(C)N
1. CC(C/C=C/P(C)N)CC(=N)S; reaction energy -112 ± 4 kJ/mol   barrier 130 ± 4 kJ/mol  (addition)
2. C=CC(CCCP(C)N)C(=N)S; reaction energy -87 ± 4 kJ/mol   barrier 167 ± 4 kJ/mol  (addition)